COC(=O)/C=C\C#N with 12 partners: lowest computed barriers found (gas phase, no zero-point energy; relative to separate molecules)

ozone: COC(=O)[C@H]1OOO[C@H]1C#N, barrier 6.8 ± 0.8 kcal/mol, ΔE -46.5 ± 0.8 kcal/mol
silane: CO/C(=C/CC#N)O[SiH3], barrier 36.7 ± 0.7 kcal/mol, ΔE -30.4 ± 0.6 kcal/mol
dimethylamine: COC(=O)C(C=C=N)N(C)C, barrier 38.6 ± 0.8 kcal/mol, ΔE 5.3 ± 0.8 kcal/mol
phenol: COC(=O)[C@H](CC#N)[C@H]1C=CC=CC1=O, barrier 34.9 ± 1.1 kcal/mol, ΔE -6.0 ± 1.1 kcal/mol
1,3-butadiene: C=C=CCC(C#N)CC(=O)OC, barrier 39.2 ± 0.8 kcal/mol, ΔE -13.2 ± 0.8 kcal/mol
formonitrile oxide: COC(=O)[C@H]1C=NO[C@H]1C#N, barrier 11.1 ± 0.8 kcal/mol, ΔE -38.8 ± 0.8 kcal/mol
phosphine: COC(=O)/C=C\C(=N)P, barrier 48.5 ± 2.1 kcal/mol, ΔE -5.1 ± 0.6 kcal/mol
hydroxyborane: CO/C(=C/CC#N)OBO, barrier 19.9 ± 0.8 kcal/mol, ΔE -39.4 ± 0.7 kcal/mol
methylborane: C/[O+]=C1/CC(C#N)[BH-](C)O1, barrier 0.4 ± 0.7 kcal/mol, ΔE -50.4 ± 0.7 kcal/mol
isoprene: COC(=O)[C@H]1CC=C(C)C[C@H]1C#N, barrier 18.4 ± 0.9 kcal/mol, ΔE -46.5 ± 0.9 kcal/mol
1-methoxybutadiene: C=C[C@H]1[C@H](OC)OC(OC)=C[C@H]1C#N, barrier 28.5 ± 1.0 kcal/mol, ΔE -13.4 ± 1.0 kcal/mol
vinyl alcohol: COC(=O)/C=C\C(=N)CC=O, barrier 22.8 ± 0.8 kcal/mol, ΔE -16.1 ± 0.8 kcal/mol